Calculated reaction energies (gas phase, no zero-point energy; products apart; closed-shell steps only; ±0.6 kcal/mol)

C[C@H](O)[C@H]1OC[C@H]1F

| product | reaction energy (kcal/mol) |
|---|---|
| C[C@@H]1OC[C@@H](F)[C@@H]1O | -18.0 |
| C=O.CC(O)/C=C\F | +14.1 |
| C=CF.CC(O)C=O | +6.3 |
| C[C@H](O)[C@@H]1C=CO1.F | +16.2 |
| C=C[C@H]1OC[C@H]1F.O | +17.5 |
| C[C@@H]1[C@H](F)CO[C@H]1O | -24.2 |
| CC=O.FC1COC1 | +19.0 |
| C.O=C[C@H]1OC[C@H]1F | +17.6 |
| C[C@@H]1[C@@H](O)OC[C@H]1F | -23.0 |

---

CC/C=C(/C)C(=O)F

| product | reaction energy (kcal/mol) |
|---|---|
| C/C=C/C(C)=C(\O)F | +19.4 |
| C/C=C\C(C)=C=O.F | +31.5 |
| C/C(=C(/O)F)C1CC1 | +30.2 |
| C=C/C(C)=C(/F)OC | +33.7 |
| C/C=C\[C@]1(C)O[C@H]1F | +34.8 |

---

NOP[C@H](O)[C@H](N)F

| product | reaction energy (kcal/mol) |
|---|---|
| F.N=CC(O)PON | +13.7 |
| F.N/C=C(/O)PON | +12.2 |
| NO/P=C\C(N)F.O | +12.3 |